Partners for NC1=CC(=O)NC1=O: lowest computed barriers found (gas phase, no zero-point energy; reactants and products apart; ±3 kJ/mol)

methylenetrimethylphosphorane: CP1(C)(C)CC2(N)C(=O)NC(=O)C21, barrier 38 kJ/mol, ΔE -49 kJ/mol
hydroxylamine: NC1=CC(O)=NC1=O.NO, barrier 57 kJ/mol, ΔE +78 kJ/mol
hydrazine: NC1=CC(=O)N=C1O.NN, barrier 64 kJ/mol, ΔE +94 kJ/mol
formic acid: NC1(OC=O)CC(=O)NC1=O, barrier 98 kJ/mol, ΔE -36 kJ/mol
methyl vinyl ether: CO[C@H](C)[C@@H]1C(=N)C(=O)NC1=O, barrier 130 kJ/mol, ΔE -71 kJ/mol
pyridine: N[C@]12C(=O)NC(=O)[C@H]1[C@@H]1C=C[C@H]2C=N1, barrier 139 kJ/mol, ΔE +5 kJ/mol
methylamine: CNC(=O)/C=C(/N)C(N)=O, barrier 155 kJ/mol, ΔE -58 kJ/mol